Computed reactions, easiest found (gas phase, electronic energies; products apart; closed-shell steps only)

Start: PCNN=C=NCCCS
  PCN/N=C1/NCCCS1   activation energy 34.5 ± 0.7 kcal/mol; energy change -25.2 ± 0.7 kcal/mol
  N#CNCCCS.N=CP   activation energy 37.8 ± 0.7 kcal/mol; energy change -15.2 ± 0.7 kcal/mol
  C=CCS.N#CNNCP   activation energy 48.9 ± 0.7 kcal/mol; energy change +13.7 ± 0.7 kcal/mol
  SCCC/N=C1/NNCP1   activation energy 55.6 ± 0.7 kcal/mol; energy change -19.1 ± 0.7 kcal/mol
  C=N.N#CN(P)CCCS   activation energy 57.3 ± 2.1 kcal/mol; energy change -15.1 ± 0.7 kcal/mol
  C=NP.N=C=NCCCS   activation energy 62.6 ± 0.7 kcal/mol; energy change -8.2 ± 0.7 kcal/mol
  C=S.CCN=C=NNCP   activation energy 86.2 ± 0.7 kcal/mol; energy change +28.3 ± 0.7 kcal/mol

Start: C/C([O-])=C\C(F)(F)F
  CC([O-])(F)C=C(F)F   activation energy 28.8 ± 0.6 kcal/mol; energy change +23.4 ± 0.6 kcal/mol
  [CH2-]/C(O)=C\C(F)(F)F   activation energy 53.0 ± 0.6 kcal/mol; energy change +28.4 ± 0.6 kcal/mol
  C/C(O)=[C-]\C(F)(F)F   activation energy 57.8 ± 0.6 kcal/mol; energy change +35.9 ± 0.6 kcal/mol

Start: CC1(C#N)C=NCC1
  C#N.CC1=CN=CC1   activation energy 59.5 ± 0.6 kcal/mol; energy change +23.8 ± 0.6 kcal/mol
  CC1=CN=CC1.[C-]#[NH+]   activation energy 62.7 ± 0.6 kcal/mol; energy change +39.0 ± 0.6 kcal/mol
  [C-]#[N+]CCC(C)C#N   activation energy 71.0 ± 0.6 kcal/mol; energy change +14.8 ± 0.6 kcal/mol
  CC1(C#N)C=[NH+][CH-]C1   activation energy 74.6 ± 0.6 kcal/mol; energy change +35.6 ± 0.6 kcal/mol
  C.N#CC1=CN=CC1   activation energy 76.3 ± 0.6 kcal/mol; energy change +15.1 ± 0.6 kcal/mol
  CC1=CCN=C1.[C-]#[NH+]   activation energy 85.8 ± 0.6 kcal/mol; energy change +37.1 ± 0.6 kcal/mol

Start: CC(C[SiH3])C1[NH2+][B-]1(C)CC=O
  C[C@H](B(N)CC=O)[C@@H](C)C[SiH3]   activation energy 49.8 ± 0.8 kcal/mol; energy change -27.0 ± 0.8 kcal/mol
  CB(N)[C@@H](CC=O)[C@@H](C)C[SiH3]   activation energy 52.3 ± 0.8 kcal/mol; energy change -24.4 ± 0.8 kcal/mol